Calculated start, saddle point and product (gas phase, electronic energies; from a machine-learned potential, ±0.6 kcal/mol)

BC(C#C)B(N)C#C → BC=C=C.C#CB=N

Start (Å)
B -0.733 -0.892 1.467
C 0.256 -0.817 0.267
C 1.664 -0.730 0.616
C 2.828 -0.595 0.904
B -0.220 0.445 -0.603
N 0.656 1.496 -0.816
C -1.632 0.487 -1.200
C -2.749 0.497 -1.669
H -0.396 -0.543 2.553
H -1.847 -1.258 1.274
H 0.062 -1.667 -0.399
H 3.852 -0.513 1.171
H 0.422 2.302 -1.364
H 1.594 1.475 -0.450
H -3.730 0.506 -2.078

Saddle point (Å), 52.9 kcal/mol above the start
B -0.892 -0.917 1.240
C 0.202 -1.081 0.153
C 1.490 -0.829 0.476
C 2.573 -0.165 0.576
B -0.127 0.707 -0.689
N 0.896 1.522 -0.776
C -1.599 0.598 -1.027
C -2.783 0.502 -1.265
H -0.664 -0.224 2.179
H -1.923 -1.493 1.136
H 0.036 -1.743 -0.694
H 3.505 -0.322 1.083
H 0.862 2.428 -1.211
H 2.268 0.779 -0.029
H -3.822 0.431 -1.479

Product (Å), 31.1 kcal/mol from the start
B -0.994 -1.189 1.017
C 0.228 -1.562 0.162
C 1.376 -0.948 0.368
C 2.487 -0.307 0.601
B -0.386 1.795 -1.075
N 0.688 2.394 -1.226
C -1.678 1.087 -0.906
C -2.736 0.514 -0.775
H -0.892 -0.341 1.844
H -2.019 -1.783 0.896
H 0.193 -2.324 -0.609
H 3.198 -0.674 1.328
H 1.517 2.918 -1.364
H 2.704 0.607 0.068
H -3.661 0.004 -0.655

Changing bonds at start, saddle and product (Å; atoms numbered as listed): C2–B5 1.61, 2.00, 3.63; N6–H14 1.01, 1.73, 2.99; C4–H14 2.76, 1.16, 1.08


CN[C@@]1(C#CN)S[C@H]1F → CNC(=C=C=[NH2+])C(F)[S-] (ring opening)

Start (Å)
C -0.585 1.996 0.491
N -0.090 1.319 -0.697
C -0.265 -0.062 -0.710
C 0.387 -0.806 0.327
C 0.927 -1.444 1.197
N 1.466 -2.187 2.191
S -2.064 -0.740 -1.135
C -0.514 -0.707 -2.013
F -0.428 0.126 -3.097
H -0.405 3.063 0.389
H -1.654 1.818 0.643
H -0.043 1.637 1.363
H -0.454 1.723 -1.547
H 1.916 -1.643 2.911
H 2.058 -2.935 1.868
H -0.042 -1.654 -2.234

Saddle point (Å), 8.5 kcal/mol above the start
C -0.507 2.049 0.631
N -0.695 1.198 -0.520
C -0.296 -0.034 -0.641
C 0.497 -0.670 0.314
C 1.154 -1.338 1.088
N 1.844 -2.076 1.935
S -2.446 -0.597 -2.068
C -0.713 -0.752 -1.907
F 0.044 -0.116 -2.933
H -0.342 3.069 0.299
H -1.393 2.016 1.265
H 0.355 1.707 1.197
H -1.415 1.418 -1.219
H 2.209 -1.664 2.774
H 2.269 -2.926 1.613
H -0.352 -1.778 -1.880

Product (Å), 4.7 kcal/mol from the start
C -0.970 1.770 0.966
N -1.187 0.873 -0.144
C -0.470 -0.139 -0.476
C 0.660 -0.570 0.224
C 1.677 -0.992 0.737
N 2.754 -1.506 1.309
S -2.269 -0.074 -2.537
C -0.927 -0.883 -1.746
F 0.257 -0.972 -2.506
H -0.804 2.774 0.582
H -1.855 1.777 1.599
H -0.108 1.449 1.541
H -1.947 0.987 -0.907
H 3.232 -0.963 2.006
H 3.327 -2.120 0.758
H -1.162 -1.909 -1.456

Changing bonds at start, saddle and product (Å; atoms numbered as listed): C3–S7 1.97, 2.64, 2.74


C#CCOC(C)C[SiH2]N → C=C=C.CC(=O)C[SiH2]N

Start (Å)
C -2.927 -1.847 1.558
C -1.748 -1.667 1.388
C -0.315 -1.454 1.158
O 0.066 -0.093 1.172
C -0.622 0.738 0.231
C -0.193 2.152 0.551
C -0.329 0.336 -1.217
Si 1.471 0.307 -1.737
N 2.337 -0.779 -0.726
H -3.964 -2.009 1.716
H 0.254 -1.924 1.959
H -0.021 -1.935 0.222
H -1.695 0.636 0.416
H 0.887 2.257 0.453
H -0.669 2.855 -0.132
H -0.473 2.407 1.569
H -0.765 -0.644 -1.429
H -0.854 1.039 -1.870
H 1.580 -0.201 -3.120
H 1.988 1.698 -1.747
H 2.265 -0.631 0.269
H 3.273 -1.049 -0.981

Saddle point (Å), 44.4 kcal/mol above the start
C -2.397 -0.835 1.085
C -1.589 -1.714 1.546
C -0.188 -1.707 1.551
O 0.336 -0.160 1.096
C -0.396 0.550 0.279
C -0.537 2.004 0.655
C -0.349 0.171 -1.183
Si 1.387 0.335 -1.880
N 2.386 -0.782 -1.050
H -3.457 -0.710 0.952
H 0.304 -1.734 2.514
H 0.286 -2.349 0.814
H -1.740 0.108 0.638
H 0.383 2.539 0.411
H -1.354 2.473 0.109
H -0.714 2.090 1.723
H -0.650 -0.873 -1.291
H -1.047 0.782 -1.757
H 1.416 -0.010 -3.315
H 1.787 1.759 -1.755
H 2.372 -0.756 -0.043
H 3.308 -0.988 -1.397

Product (Å), -9.3 kcal/mol from the start
C -3.089 -0.763 0.420
C -2.195 -1.648 0.779
C -1.289 -2.520 1.130
O 0.845 -0.039 1.339
C 0.278 0.671 0.530
C -0.395 1.954 0.940
C 0.261 0.330 -0.930
Si 1.953 0.665 -1.679
N 3.035 -0.358 -0.852
H -3.755 -0.320 1.147
H -0.299 -2.191 1.419
H -1.514 -3.578 1.140
H -3.192 -0.464 -0.615
H -0.035 2.777 0.322
H -1.467 1.859 0.766
H -0.209 2.157 1.989
H 0.070 -0.738 -1.044
H -0.505 0.895 -1.463
H 1.951 0.341 -3.119
H 2.220 2.121 -1.560
H 2.862 -0.540 0.124
H 4.011 -0.418 -1.083

Bond lengths, start to saddle to product (Å; atoms in order): C3–O4 1.41, 1.70, 3.28; C5–H13 1.09, 1.46, 3.83; C1–H13 3.00, 1.23, 1.08